Isomers by computed energy, kcal/mol (gas phase, no zero-point energy; best shapes found)

isomer,energy
CN1COC(N)C1=O,0.0
CN(CO)C(=O)C=N,9.6 ± 0.6
CN1COC1(O)C=N,34.8 ± 0.6
CN(CO)C(O)=C=N,49.1 ± 0.6
C=[N+](CO)/C([O-])=C\N,49.6 ± 0.6

---

isomer,energy
CC(C)(C(=O)O)N(N)S,0.0
COC(O)(S)/C(C)=N/N,18.3 ± 0.6
CO/C(O)=C(/C)N(N)S,42.1 ± 0.6

---

isomer,energy
C=CCOB(O)O,0.0
O/C=C/CB(O)O,21.0 ± 0.5
OC/C=C\B(O)O,21.6 ± 0.5
OB(O)[C@H]1C[C@H]1O,25.6 ± 0.5
OB(O)CC1CO1,34.4 ± 0.5
O[B-](O)=CCC=[OH+],83.2 ± 2.1

---

isomer,energy
C/C(=C/CCCBr)C(=O)F,0.0
C[C@]12O[C@@]1(F)CCC[C@H]2Br,8.7 ± 0.7
CC1=CCCCC1(F)OBr,32.2 ± 0.7

---

isomer,energy
C[C@]1(F)OC(=O)C[C@@H]1F,0.0
CC(=O)C(F)CC(=O)F,9.9 ± 0.6
C=C(F)C(F)CC(=O)O,18.5 ± 0.6
C[C@]1(F)OC(O)=C[C@@H]1F,21.5 ± 0.6
C[C@@](O)(F)[C@@H](F)C=C=O,28.1 ± 0.6

---

isomer,energy
CC(=O)CCOS(C)(=O)=O,0.0
C/C(O)=C\COS(C)(=O)=O,12.2 ± 0.7
C=S(=O)(O)OCCC(C)=O,50.6 ± 0.7